Isomers, calculated energies in kcal/mol (electronic energies, gas phase; best shapes found; machine-learned potential, ±0.5 kcal/mol)

| isomer | energy |
|---|---|
| CS(=O)C1C=CC(O)O1 | 0 |
| CS(=O)C(O)/C=C\C=O | 1 |
| CS(=O)/C(O)=C\C=C/O | 5 |
| C[S+](O)/C(O)=C\C=C\[O-] | 28 |
| [CH2-][S+](O)C(O)/C=C\C=O | 33 |

| isomer | energy |
|---|---|
| CC(=O)O/C=C\C=C\O | 0 |
| CC(=O)/C(O)=C/C=C\O | 4 |
| CC(=O)C(O)/C=C\C=O | 6 |
| CC1=C(O)C=CC(O)O1 | 6 |
| C/C(O)=C(O)/C=C\C=O | 8 |
| CC(=O)[C@@H]1O[C@H]1/C=C\O | 22 |
| C[C@@]12OC=C[C@@H](O1)[C@H]2O | 24 |
| C[C@@]1(O)[C@H](C=C=O)[C@@H]1O | 28 |